Easiest reactions found, calculated (electronic energies, gas phase; relative to separate molecules; products apart, ions in contact; closed-shell steps only)

O=C1NC/C1=N\O
- N#CC[NH+]=C=O.[OH-]: barrier 234 ± 9 kJ/mol; reaction energy 211 ± 9 kJ/mol  (loss of hydroxide)
- O/N=C1\CN=C1O: barrier 267 ± 2 kJ/mol; reaction energy 58 ± 2 kJ/mol  ([1,3] hydrogen shift)
- C=C=NO.N=C=O: barrier 281 ± 2 kJ/mol; reaction energy 80 ± 2 kJ/mol  (retro-[2+2] cycloaddition)
- C=N.O=C=C=NO: barrier 302 ± 2 kJ/mol; reaction energy 237 ± 2 kJ/mol  (retro-[2+2] cycloaddition)
- N#CCNC(=O)O: barrier 316 ± 2 kJ/mol; reaction energy -266 ± 2 kJ/mol
- NCC(=C=O)N=O: barrier 322 ± 2 kJ/mol; reaction energy 83 ± 2 kJ/mol
- O=C=NC/C=N\O: barrier 397 ± 2 kJ/mol; reaction energy -47 ± 2 kJ/mol

* * *

COCOCBr.N=C(N)CF
- NC(=[NH2+])CF.[Br-].[CH]OCOC: barrier 176 ± 3 kJ/mol; reaction energy 135 ± 4 kJ/mol  (loss of bromide)
- NC(N)(CF)COCOCBr: barrier 308 ± 3 kJ/mol; reaction energy -56 ± 3 kJ/mol  (addition)

* * *

CN[C@](C)(C(C)=S)[C@](C)(Cl)Br
- Br.C=C(Cl)C(C)(NC)C(C)=S: barrier 199 ± 3 kJ/mol; reaction energy 74 ± 3 kJ/mol  (loss of hydrogen bromide)
- C=C(Br)C(C)(NC)C(C)=S.Cl: barrier 250 ± 3 kJ/mol; reaction energy 70 ± 3 kJ/mol  (loss of hydrogen chloride)
- C=C(S)[C@@](C)(NC)[C@](C)(Cl)Br: barrier 261 ± 3 kJ/mol; reaction energy 22 ± 3 kJ/mol  ([1,3] hydrogen shift)
- C/N=C(/C)C(C)(Cl)Br.C[C]S: barrier 269 ± 3 kJ/mol; reaction energy 289 ± 3 kJ/mol
- C[C@@H]1SN(C)[C@@]1(C)[C@](C)(Cl)Br: barrier 337 ± 9 kJ/mol; reaction energy 26 ± 3 kJ/mol

* * *

CC(N)C1=C(CO)CCC1
- C[C@H](N)[C@@H]1CCC[C@]12CO2: barrier 312 ± 3 kJ/mol; reaction energy 55 ± 3 kJ/mol